Calculated relative energies of isomers, eV (gas phase, electronic energies; best shapes found; from a machine-learned potential, ±0.03 eV)

C=CC(=O)C(=C)C#CNO < C=C1C(=O)[C@@H]2C[C@]12[C]NO < O=C1C2=C=C(NO)C1CC2 < C=CC12CC1=C=C(NO)O2
0.00, 0.69, 1.48, 2.49